[R]COS(=O)(=O)[O-]: calculated barriers for 20 substituents R (gas phase, no zero-point energy; products in contact; closed-shell steps only; lowest routes found)

R = allyl: C=CCCOS(=O)(=O)[O-] → C=CCC=O.O=[SH](=O)[O-]

R,barrier / kcal/mol,reaction energy / kcal/mol
acetoxy,61.1 ± 0.7,3.1 ± 0.7
fluoro,64.7 ± 0.5,1.5 ± 0.5
methoxy,71.8 ± 0.6,0.1 ± 0.6
4-(trifluoromethyl)phenyl,74.1 ± 1.1,9.5 ± 1.1
trifluoromethyl,74.5 ± 0.7,24.1 ± 0.7
4-pyridyl,74.9 ± 0.8,11.2 ± 0.8
dimethylamino,76.0 ± 0.6,-6.0 ± 0.6
2-oxopropyl,76.7 ± 0.7,12.7 ± 0.7
2-furyl,77.0 ± 0.8,14.8 ± 0.8
difluoromethyl,77.7 ± 0.6,19.9 ± 0.6
aminomethyl,78.9 ± 0.6,12.8 ± 0.6
propynyl,79.1 ± 0.6,14.9 ± 0.6
benzyl,79.4 ± 0.9,13.3 ± 0.9
tert-butyl,79.7 ± 0.7,13.6 ± 0.7
allyl,80.2 ± 0.6,11.8 ± 0.6
dimethylphosphino,80.9 ± 2.1,15.4 ± 0.6
methyl,81.7 ± 0.5,13.0 ± 0.5
cyclopropyl,81.8 ± 0.7,8.0 ± 0.6
amino,82.3 ± 0.5,-7.6 ± 0.5
H,84.4 ± 0.4,16.6 ± 0.4